Dissociation, calculated barrier and reaction energy (gas phase, electronic energies; products in contact)

(barrier, reaction energy; kcal/mol)
[NH-]/C(F)=N/CO → N=C=NCO.[F-]: 2.2 ± 0.4, -6.8 ± 0.4
CC([O-])(F)OP(=O)(O)O → CC(=O)F.O=P([O-])(O)O: 5.2 ± 0.7, +4.0 ± 0.7
CCCCSOC(=C=O)ON → CCCC[S-].NOC(=O)C#[O+]: 13.2 ± 0.8, +9.7 ± 2.1
C#CC/C(C)=C(\[O-])O → C=C(C)C(=O)O.[C-]#C: 32.5 ± 0.3, +25.2 ± 0.3